[1,5] hydrogen shift, calculated barrier and reaction energy (gas phase, no zero-point energy; closed-shell steps only; machine-learned potential)

(barrier, reaction energy; kcal/mol)
CC(C)C(=O)/C(O)=C\O → CC(C)/C(O)=C(\O)C=O: 4.6 ± 0.4, 0.7 ± 0.4
CSC1=NC(F)CC1=O → CSC1=C(O)CC(F)=N1: 93.2 ± 0.6, 10.8 ± 0.6
O=C1CC=NC1=O → O=C1C=CN=C1O: 90.7 ± 0.5, 4.4 ± 0.5
C=C1CC(C)=CB(CNC)N1 → C=C1C=[B-](CNC)[NH+]=C(C)C1: 84.9 ± 2.1, 28.9 ± 0.8
CC1=CCNC=C1OC#N → CC1=C(OC#N)C=NCC1: 47.3 ± 0.7, -2.4 ± 0.7
C/C(=C/C=S)CN → CC(/C=C\S)=C/N: 24.5 ± 0.5, -3.5 ± 0.5
CC1=CCC(CO)=C1 → CC1=CC(CO)C=C1: 30.9 ± 0.3, 1.9 ± 0.3
C/C=C(\C=S)CO[SiH3] → C=C/C(=C\S)CO[SiH3]: 29.9 ± 0.6, 4.4 ± 0.6
CCSC(=N)C#CO → CCSC(N)=C=C=O: 56.8 ± 0.6, -26.5 ± 0.6
C=C=N/C=C\C=C → C=C=C/C=N\C=C: 39.3 ± 0.5, 8.3 ± 0.5
C=C=N/C(O)=C/C → C#C/N=C(/O)CC: 49.7 ± 0.5, -1.8 ± 0.5
COCC(C#[O+])S(C)(=O)=O → C=[O+]CC(C=O)S(C)(=O)=O: 29.3 ± 0.7, 7.5 ± 0.8
CC#C/C(=C\C(C)C)OC → CC=C=C(C=C(C)C)OC: 49.1 ± 0.4, 0.7 ± 0.4
CCC/C(C)=C(/Cl)C#CF → CC/C=C(/C)C(Cl)=C=CF: 41.2 ± 0.7, -11.7 ± 0.7
Fc1ccc(C=S)cc1 → FC1=C=C/C(=C\S)C=C1: 118.3 ± 0.8, 69.5 ± 2.1